Loss of bromomethane, calculated barrier and reaction energy (gas phase, electronic energies; products apart; closed-shell steps only; ±0.5 kcal/mol)

barrier, reaction energy in kcal/mol
- NC(O)(CBr)c1ccncc1 → CBr.NC(=O)c1ccncc1: 70, -2
- C=CC(O)(CO)CBr → C=CC(=O)CO.CBr: 89, +11
- NCC(N)(O)CBr → CBr.NCC(N)=O: 67, +1
- N#CC(N)(O)CBr → CBr.N#CC(=N)O: 101, +13
- NCC(N)(O)CBr → CBr.N=C(O)CN: 82, +13
- CCC(N)(O)CBr → CBr.CCC(N)=O: 69, 0
- CCC(N)(O)CBr → CBr.CCC(=N)O: 80, +11
- NC(O)(CBr)C(F)(F)F → CBr.N=C(O)C(F)(F)F: 101, +16